Isomers, calculated energies in kcal/mol (gas phase, no zero-point energy; best shapes found; from a machine-learned potential)

C=CC=S  0.0
C1=CSC1  5.3 ± 0.3
C=C1CS1  9.3 ± 0.3
C=C=CS  16.9 ± 0.3
S=C1CC1  18.7 ± 0.3
C1[C@H]2S[C@H]12  26.4 ± 0.3
SC1C=C1  36.9 ± 0.3

N[C@H]1CC[C@@H](F)C1=O  0.0
NC1CCC(F)=C1O  6.7 ± 0.6
CCC(F)C(=O)C=N  11.4 ± 0.6
O[C@]12N[C@H]1CC[C@H]2F  15.9 ± 0.6
N=CCCC(F)C=O  15.9 ± 0.6